Calculated reactions, lowest barriers found (gas phase, no zero-point energy; relative to separate molecules; closed-shell steps only; ±0.7 kcal/mol)

CN(C)C.CN=C=O

| product | barrier (kcal/mol) | reaction energy (kcal/mol) |
|---|---|---|
| CNC(=O)CN(C)C | 70 | -21 |
| C/N=C(/O)CN(C)C | 82 | -4 |

CN(C)C.O=C=NCCF

| product | barrier (kcal/mol) | reaction energy (kcal/mol) |
|---|---|---|
| CN(C)CC(=O)NCCF | 71 | -22 |
| CN(C)C/C(O)=N/CCF | 81 | -2 |
| CN(C)C/C(O)=N\CCF | 82 | -4 |

CN(C)C.COCCN=C=O

| product | barrier (kcal/mol) | reaction energy (kcal/mol) |
|---|---|---|
| COCCNC(=O)CN(C)C | 74 | -21 |